Lowest calculated barriers found (gas phase, electronic energies; products apart, ions in contact; ±0.8 kcal/mol)

{"reactant": "C=C(COC)O/N=C/C", "reactions_kcal_mol": [{"product": "CC#N.COCC(C)=O", "reaction_energy": -42.9, "barrier": 25.6}, {"product": "C=C(C)O/N=C/C.C=O", "reaction_energy": 5.7, "barrier": 50.6, "type": "loss of formaldehyde"}]}

---

{"reactant": "CC1=C(CS)CC=CC1(N)Cl", "reactions_kcal_mol": [{"product": "CC1=C(CS)CC=CC1=[NH2+].[Cl-]", "reaction_energy": -0.3, "barrier": 10.2, "type": "dissociation"}, {"product": "CC1=C(CS)CC=CC1=N.Cl", "reaction_energy": 7.7, "barrier": 11.1, "type": "loss of hydrogen chloride"}, {"product": "C=C1CC=CC(N)(Cl)C1=C.S", "reaction_energy": 25.3, "barrier": 60.6, "type": "loss of hydrogen sulfide"}, {"product": "C[C@@]12N[C@]1(Cl)C=CC[C@H]2CS", "reaction_energy": 18.5, "barrier": 82.2}]}